Computed activation energies (electronic energies, gas phase; relative to separate molecules)

# CC[C@@H]1SN2N[C@H]12
* CCC1[CH-][NH+]=NS1, Ea = 34.9 ± 2.1 kcal/mol  (ring opening)
* CC/C=C\NN=S, Ea = 50.5 ± 2.1 kcal/mol
* CCC1CS1.N#N, Ea = 58.9 ± 0.5 kcal/mol  (loss of nitrogen)
# O=COC1NS1.O=NCC#CP
* O=NCC(=C=P)[C@@H](O)O[C@@H]1NS1, Ea = 31.6 ± 0.8 kcal/mol  (addition)
* O=NC=C=C(P)[C@@H](O)O[C@@H]1NS1, Ea = 33.9 ± 0.9 kcal/mol  (addition)
# CCSC(F)=S.O=C(F)C1=CNO1
* CCS[C@@](F)(S)[C@]1(C(=O)F)C=NO1, Ea = 29.0 ± 0.9 kcal/mol  (addition)
* CCS[C@@]1(F)OC(F)=C2ON[C@@H]2S1, Ea = 32.3 ± 0.9 kcal/mol  ([4+2] cycloaddition)
* CCS[C@@H](F)S[C@]1(C(=O)F)C=NO1, Ea = 35.2 ± 0.9 kcal/mol  (addition)
* CCSC(=S)N1C=C(C(=O)F)O1.F, Ea = 38.1 ± 0.9 kcal/mol
# C#CC1C[S+]1[BH-](C)C
* C=C=CCSB(C)C, Ea = 16.9 ± 0.6 kcal/mol
* C#CCCSB(C)C, Ea = 41.2 ± 0.6 kcal/mol
* C#CC(C)SB(C)C, Ea = 43.6 ± 0.6 kcal/mol
# CCS/C=N/C(C)CS
* CCS[C@@H]1N[C@H](C)CS1, Ea = 34.0 ± 0.6 kcal/mol
* CCS[C@@H]1N[C@@H](C)CS1, Ea = 39.2 ± 0.6 kcal/mol
* C=C.CC(CS)NC=S, Ea = 48.9 ± 0.6 kcal/mol  (loss of ethylene)
* C/C=N/CSCC.C=S, Ea = 51.7 ± 0.6 kcal/mol
* C=CCS.CCSC=N, Ea = 72.6 ± 0.6 kcal/mol
* C=C(C)/N=C/SCC.S, Ea = 76.0 ± 0.7 kcal/mol  (loss of hydrogen sulfide)
# COCN(C#[NH+])CCl
* C[OH+]CN(C#N)CCl, Ea = 34.2 ± 0.6 kcal/mol  ([1,5] hydrogen shift)
* C=[N+](COC)C(=N)Cl, Ea = 39.9 ± 0.6 kcal/mol  ([1,3] shift of a group)
* C=[N+](C#N)COC.Cl, Ea = 43.2 ± 0.6 kcal/mol  (loss of hydrogen chloride)
* C=O.C[NH+]=C=NCCl, Ea = 68.4 ± 0.6 kcal/mol  (loss of formaldehyde)